Computed reactions and barriers (electronic energies, gas phase; products apart; machine-learned potential, ±0.7 kcal/mol)

reactant: CC(O)c1c[o:1][n:2](N)c1=O
product: CC(O)/C(C=[O:1])=C(\[O-])[N:2]=[NH2+]
bonds: broken O1–N2
reaction energy: -0.5 kcal/mol
barrier: 13.5 kcal/mol

reactant: CC(O)c1c[o:1][n:2]([NH2:3])c1=O
product: CC(O)/C(=C/[OH:1])C(=O)[N:2]=[NH:3]
bonds: broken O1–N2, N3–H4; formed O1–H4
reaction energy: -11.3 kcal/mol
barrier: 19.4 kcal/mol

reactant: CC(O)[c:1]1c[o:2][n:3]([NH2:4])c1=O
product: C[C@@H](O)[C@H:1](C=[O:2])C(=O)[N:3]=[NH:4]
bonds: broken O2–N3, N4–H5; formed C1–H5
reaction energy: -9.5 kcal/mol
barrier: 27.5 kcal/mol

reactant: Nn1occ([CH:2]([CH3:1])[OH:3])c1=O
product: Nn1occ([CH:2]=[CH2:1])c1=O.[OH2:3]
bonds: broken C1–H4, C2–O3; formed O3–H4
reaction energy: 12.6 kcal/mol
barrier: 72.8 kcal/mol